Calculated reactions (gas phase, electronic energies; relative to the pair in contact; ±0.4 kcal/mol)

reactant: C/N=[CH:1]/CF.[OH-:2]
product: C/N=[C-:1]/CF.[OH2:2]
bonds: broken C1-H3; formed H3-O2
barrier: 4.9 kcal/mol

reactant: C/N=C/[CH2:1]F.[OH-:2]
product: C[N-]/C=[CH:1]/F.[OH2:2]
bonds: broken C1-H3; formed H3-O2
barrier: 5.4 kcal/mol